Computed reactant, transition state and product (electronic energies, gas phase; machine-learned potential, ±0.4 kcal/mol)

C1C2CP1SS2 → C=PCC=S=S

Start (Å)
C 0.1 0.3 1.2
C -0.8 -0.2 0.0
C 0.4 -1.0 -0.6
P 1.6 0.3 -0.0
S 0.8 1.8 -1.3
S -1.2 1.2 -1.1
H -0.2 1.3 1.6
H 0.2 -0.4 1.9
H -1.7 -0.7 0.2
H 0.6 -1.9 -0.1
H 0.3 -1.2 -1.7

Saddle point (Å), 51.0 kcal/mol above the start
C 0.5 0.5 1.5
C -1.0 -0.3 -0.5
C 0.3 -0.9 -0.6
P 1.5 0.4 0.1
S 0.5 1.8 -1.4
S -1.4 1.1 -1.2
H 0.7 1.3 2.2
H -0.1 -0.4 1.8
H -1.9 -0.9 -0.2
H 0.4 -1.8 0.1
H 0.6 -1.2 -1.6

Product (Å), 36.1 kcal/mol from the start
C 0.7 0.7 1.6
C -1.0 -0.6 -0.5
C 0.4 -1.0 -0.5
P 1.5 -0.5 0.9
S -0.4 1.8 -2.1
S -1.6 0.7 -1.1
H 1.1 1.2 2.5
H -0.3 1.1 1.3
H -1.7 -1.2 0.1
H 0.5 -2.1 -0.6
H 0.9 -0.6 -1.4

Changing bonds at start, saddle and product (Å; atoms numbered as listed): C1–C2 1.54, 2.64, 3.00; P4–S5 2.10, 2.26, 4.17